Easiest calculated reactions found for COC(=O)/C=C/OC(C)=O, by partner (gas phase, electronic energies; relative to separate molecules; closed-shell steps only; machine-learned potential, ±4 kJ/mol)

| partner | products | barrier (kJ/mol) | reaction energy (kJ/mol) |
|---|---|---|---|
| borane | BC(COC(C)=O)C(=O)OC | -19 | -138 |
| formonitrile oxide | COC(=O)[C@H]1C=NO[C@@H]1OC(C)=O | 56 | -193 |
| hydrazoic acid | COC(=O)[C@H]1NN=N[C@@H]1OC(C)=O | 95 | -90 |
| methylamine | CNC(CC(=O)OC)OC(C)=O | 145 | -104 |
| phosphaethene | C=PC(COC(C)=O)C(=O)OC | 157 | -110 |
| hydrogen cyanide | CO/C(O)=C/C(C#N)OC(C)=O | 173 | -1 |
| furan | CO/C(O)=C/C(OC(C)=O)c1ccco1 | 193 | -17 |
| imidazole | COC(O)(/C=C/OC(C)=O)n1ccnc1 | 208 | 22 |
| methanethiol | CO/C(O)=C/C(CS)OC(C)=O | 240 | 0 |